Easiest reactions found, calculated (gas phase, no zero-point energy; reactants and products apart; machine-learned potential, ±4 kJ/mol)

**CON(C)CO.N=C([C]O)NN**

| product | reaction energy (kJ/mol) | barrier (kJ/mol) | kind |
|---|---|---|---|
| CON(C)COC(O)C(=N)NN | -238 | 30 | addition |


**COO/C(S)=C(\F)OC**

| product | reaction energy (kJ/mol) | barrier (kJ/mol) | kind |
|---|---|---|---|
| C=O.COC(F)C(=O)S | -278 | 19 | loss of formaldehyde |


**C=C1CC1=C=S.CO/C(N)=C/N**

| product | reaction energy (kJ/mol) | barrier (kJ/mol) | kind |
|---|---|---|---|
| CO[C@@]1(N)C(=S)C2=C(C2)C[C@@H]1N | -120 | 121 | [4+2] cycloaddition |